Calculated reaction path (gas phase, electronic energies; from a machine-learned potential, ±0.6 kcal/mol)

CN1CCCNC1 → C=NCCCNC

Reactant (Å):
C -0.3 2.1 -0.9
N -0.5 0.7 -0.5
C -0.3 0.6 1.0
C -0.5 -0.9 1.3
C 0.4 -1.8 0.5
N 0.3 -1.5 -0.9
C 0.5 -0.1 -1.2
H -1.0 2.8 -0.4
H 0.7 2.5 -0.6
H -0.4 2.2 -1.9
H 0.7 0.9 1.3
H -1.0 1.2 1.5
H -0.3 -1.0 2.4
H -1.6 -1.1 1.2
H 0.2 -2.8 0.7
H 1.4 -1.6 0.8
H -0.6 -1.8 -1.2
H 0.3 0.0 -2.3
H 1.5 0.1 -0.9

Transition state (Å), 61.4 kcal/mol above it:
C -0.6 2.0 -1.0
N -0.3 0.6 -0.5
C -0.2 0.5 1.0
C -0.4 -0.9 1.4
C 0.4 -1.8 0.4
N 0.3 -1.5 -1.0
C 0.8 -0.2 -1.1
H -1.6 2.3 -0.6
H 0.1 2.7 -0.7
H -0.7 1.9 -2.1
H 0.7 1.0 1.3
H -1.0 1.1 1.4
H -0.1 -1.0 2.4
H -1.4 -1.2 1.3
H 0.1 -2.9 0.6
H 1.5 -1.8 0.7
H -0.9 -0.4 -0.8
H 0.8 0.1 -2.2
H 1.7 0.1 -0.6

Product (Å), at +17.2 kcal/mol:
C -0.9 2.4 -0.4
N -0.5 1.0 -0.3
C -0.5 0.5 1.0
C -0.4 -1.0 1.1
C 0.8 -1.6 0.4
N 0.5 -1.8 -1.0
C 1.3 -1.3 -1.8
H -1.8 2.6 0.1
H -0.1 3.0 0.0
H -1.0 2.7 -1.5
H 0.3 1.0 1.6
H -1.4 0.8 1.6
H -0.4 -1.3 2.2
H -1.3 -1.4 0.7
H 1.0 -2.6 0.8
H 1.7 -0.9 0.6
H -1.2 0.4 -0.9
H 1.1 -1.4 -2.9
H 2.2 -0.7 -1.5

Bond lengths, start to saddle to product (Å; atoms in order): N2-C7 1.46, 1.54, 3.30; N6-H17 1.01, 1.55, 2.80; N2-H17 2.65, 1.21, 1.01


COCO/N=C(/C)C#CF → COCc1c(C)noc1F

Reactant (Å):
C 0.2 1.8 2.1
O 0.4 0.5 2.7
C -0.4 -0.5 2.1
O 0.0 -0.9 0.8
N -0.6 -0.1 -0.2
C -0.2 -0.4 -1.4
C -0.8 0.3 -2.5
C 0.8 -1.4 -1.6
C 1.7 -2.2 -1.9
F 2.6 -3.0 -2.2
H -0.8 2.1 2.1
H 0.8 2.4 2.7
H 0.6 1.8 1.1
H -0.3 -1.4 2.7
H -1.4 -0.2 2.0
H -1.3 -0.4 -3.2
H -0.0 0.8 -3.1
H -1.5 1.0 -2.2

Transition state (Å), 45.4 kcal/mol above it:
C 1.8 1.2 0.5
O 1.6 0.1 1.6
C 0.5 -0.3 1.9
O -0.7 -1.8 0.6
N -1.6 -0.8 0.1
C -1.1 -0.3 -1.0
C -1.9 0.7 -1.7
C 0.2 -0.8 -1.3
C 0.4 -1.6 -0.3
F 1.4 -2.5 0.0
H 0.9 1.8 0.6
H 2.7 1.7 0.8
H 1.8 0.6 -0.4
H 0.4 -1.0 2.6
H -0.4 0.3 1.5
H -2.1 0.3 -2.7
H -1.3 1.6 -1.8
H -2.8 0.9 -1.2

Product (Å), at -61.8 kcal/mol:
C 1.5 0.6 -1.6
O 2.1 0.4 -0.3
C 1.2 0.5 0.7
O -1.0 -2.5 1.0
N -1.9 -1.6 0.5
C -1.3 -0.4 0.4
C -2.0 0.8 -0.1
C 0.1 -0.5 0.8
C 0.2 -1.8 1.1
F 1.2 -2.5 1.6
H 1.0 1.6 -1.6
H 2.2 0.6 -2.3
H 0.7 -0.1 -1.8
H 1.8 0.4 1.6
H 0.7 1.5 0.7
H -1.6 1.1 -1.1
H -2.0 1.6 0.6
H -3.0 0.5 -0.3

Bond lengths, start to saddle to product (Å; atoms in order): C3-O4 1.42, 2.28, 3.68; C3-C8 4.01, 3.26, 1.49; O4-C9 3.41, 1.40, 1.32


CC[C@@H]1C[C@H](C)C1=S → CCC1=C(S)C(C)C1

Reactant (Å):
C -2.3 -1.5 -0.6
C -0.8 -1.6 -0.2
C -0.4 -0.4 0.5
C -0.2 1.0 -0.2
C 1.1 1.3 0.5
C 2.3 1.8 -0.2
C 1.1 -0.2 0.9
S 2.2 -1.3 1.2
H -2.5 -0.6 -1.2
H -2.9 -1.5 0.3
H -2.6 -2.4 -1.2
H -0.6 -2.5 0.4
H -0.2 -1.7 -1.1
H -1.0 -0.2 1.4
H -1.0 1.7 -0.1
H -0.0 0.8 -1.3
H 0.8 1.8 1.5
H 2.5 1.3 -1.1
H 3.2 1.8 0.5
H 2.1 2.9 -0.4

Transition state (Å), 52.0 kcal/mol above it:
C -2.4 -1.4 -0.5
C -0.9 -1.6 -0.5
C -0.1 -0.4 -0.1
C -0.3 1.1 -0.3
C 1.0 1.3 0.6
C 2.2 1.7 -0.1
C 0.9 -0.2 0.9
S 2.1 -1.2 1.7
H -2.7 -0.6 -1.1
H -2.7 -1.2 0.5
H -2.9 -2.3 -0.8
H -0.5 -2.4 0.1
H -0.5 -1.8 -1.5
H 0.2 -0.5 1.7
H -1.2 1.5 -0.0
H -0.1 1.3 -1.4
H 0.8 1.9 1.4
H 2.4 1.1 -1.0
H 3.1 1.6 0.5
H 2.2 2.8 -0.5

Product (Å), at +5.0 kcal/mol:
C -2.5 -1.4 -0.7
C -0.9 -1.6 -0.7
C -0.2 -0.4 -0.2
C -0.2 1.1 -0.6
C 0.9 1.3 0.6
C 2.2 1.7 0.1
C 0.7 -0.2 0.8
S 1.6 -1.4 1.8
H -2.8 -0.5 -1.2
H -2.8 -1.3 0.4
H -3.0 -2.2 -1.1
H -0.6 -2.5 -0.2
H -0.6 -1.7 -1.8
H 1.6 -0.6 2.9
H -1.2 1.6 -0.4
H 0.1 1.3 -1.6
H 0.5 1.9 1.4
H 2.5 1.2 -0.8
H 3.0 1.6 0.9
H 2.2 2.8 -0.2

Bond lengths, start to saddle to product (Å; atoms in order): C3-H14 1.09, 1.81, 3.56; S8-H14 3.41, 2.02, 1.34